Easiest reactions found, calculated (gas phase, electronic energies; reactants and products apart; from a machine-learned potential, ±0.6 kcal/mol)

Start: C1N[SiH2]CO1.OC1CCNN1

| product | reaction energy (kcal/mol) | barrier (kcal/mol) |
|---|---|---|
| C1C[C@@H](O[Si@@H]2COCN2)NN1.[H][H] | -19.2 | 30.2 |
| O[C@@H]1C[C@H]([Si@H]2COCN2)NN1.[H][H] | 2.7 | 73.3 |

* * *

Start: C=C=CC(C)(C)Cl

| product | reaction energy (kcal/mol) | barrier (kcal/mol) |
|---|---|---|
| C#CC=C(C)C.Cl | 16.0 | 45.2 |
| C=C(Cl)C=C(C)C | -11.7 | 45.2 |
| C=C=CC(=C)C.Cl | 16.6 | 46.4 |
| C=C1C(Cl)C1(C)C | 8.8 | 56.6 |
| C#CC.C=C(C)Cl | 25.3 | 63.1 |

* * *

Start: C[C@@H]1C=C(Cl)S[C@]1(N)F

| product | reaction energy (kcal/mol) | barrier (kcal/mol) |
|---|---|---|
| CC(/C=C(\S)Cl)C(=N)F | 10.1 | 32.5 |
| CC(CC(=S)Cl)C(=N)F | 2.5 | 41.5 |
| CC(/C=C(\S)Cl)=C(\N)F | 17.1 | 47.9 |
| CC/C=C(/Cl)SC(=N)F | 15.0 | 102.9 |